Computed reactions and their energies (electronic energies, gas phase; products apart; machine-learned potential, ±0.03 eV)

C#C/C(=C\F)PC(=C)N
1. C=C=C1PC(=C)NC1F; ΔE -0.86 eV
2. C#C[C@]12P[C@@]1(N)C[C@@H]2F; ΔE 0.33 eV
3. C#CC(=C\F)/P=C(/C)N; ΔE -0.34 eV  ([1,3] hydrogen shift)

---

CS[C@](N)(O)[C@@]1(CN)CCO1
1. CS.NCC1(C(N)=O)CCO1; ΔE -0.09 eV  (loss of methanethiol)
2. CS.N=C(O)C1(CN)CCO1; ΔE 0.59 eV  (loss of methanethiol)
3. CSC(=O)C1(CN)CCO1.N; ΔE 0.02 eV  (loss of ammonia)
4. CSC(=N)C1(CN)CCO1.O; ΔE 0.47 eV  (loss of water)
5. C=C.CSC(N)(O)C(=O)CN; ΔE 0.33 eV  (retro-[2+2] cycloaddition)
6. C=C(CN)C(N)(O)SC.C=O; ΔE 0.79 eV  (retro-[2+2] cycloaddition)